Calculated relative energies of isomers, kcal/mol (gas phase, no zero-point energy; best shapes found; from a machine-learned potential)

c1ccc(O[C@@H]2C[C@H]2c2cccs2)cc1 < C=C(/C=C1\CC=CS1)Oc1ccccc1 < C1=C[C@@H]2C[C@@H](Oc3ccccc3)C=C1S2
0.0, 7.6 ± 1.1, 47.1 ± 1.1

COC(=O)/C=C/CB(O)O < C=CC(B(O)O)C(=O)OC < COC(=O)[C@@H]1C[C@H]1B(O)O
0.0, 1.2 ± 0.7, 6.9 ± 0.7

C[C@@H]1CC[C@@](C)(O)C1 < CC1CCC(C)(C)O1 < CC1(C)CCCCO1 < C=CCCC(C)(C)O
0.0, 2.7 ± 0.3, 4.3 ± 0.3, 16.1 ± 0.3

CC(N)S(C)=O < [CH2-][S+](O)C(C)N < CO[S+](C)[CH-]N
0.0, 27.9 ± 0.4, 43.2 ± 0.4

N#CCC(N)C(F)(F)F < N=C1CC(C(F)(F)F)N1 < N=C=CC(N)C(F)(F)F
0.0, 14.3 ± 0.6, 25.6 ± 0.6

CC[C@@]12S[C@@H](S[C@@H]1S)[C@@H](C)S2 < CC[C@@H]1S[C@@H](SC=S)[C@@H](C)S1 < CC[C@]1(C=S)S[C@@H](S)[C@@H](C)S1
0.0, 10.8 ± 0.8, 17.4 ± 0.8